Retro-[4+2] cycloaddition, calculated barrier and reaction energy (gas phase, no zero-point energy; products apart; closed-shell steps only)

barrier, reaction energy in kcal/mol
C=C1OCN=C=C1C#CBr | C=C=C(C#N)C#CBr.C=O | 19.8 ± 0.8 | -5.8 ± 0.7
CN1OC(O)=COC1(O)O | CN=C(O)O.O=CC(=O)O | 18.4 ± 0.7 | -44.8 ± 0.7
NCC1C=C(O)NCC1 | C=C.N=C(O)/C=C\CN | 60.9 ± 0.6 | 30.9 ± 0.6
CCC1(O)C=COCC1 | C=C.CC/C(O)=C\C=O | 58.0 ± 0.4 | 24.3 ± 0.4
C[C@@H]1OC=C[C@@H](P)O1 | CC=O.O=C/C=C/P | 36.3 ± 0.6 | 14.0 ± 0.6
B1N=C=CNO1 | B=O.N#CC=N | 0.9 ± 0.4 | -51.9 ± 0.4